Calculated reaction energies (electronic energies, gas phase; products apart; closed-shell steps only; machine-learned potential)

CC/C=[N+](/C)[O-]
- C/C=C/N(C)O: reaction energy +26 ± 2 kJ/mol
- [CH2-]/[N+](O)=C/CC: reaction energy +157 ± 2 kJ/mol
- CN(O)C1CC1: reaction energy +59 ± 2 kJ/mol
- C=CN(C)OC: reaction energy +67 ± 2 kJ/mol
- CC/C=N\OC: reaction energy -1 ± 2 kJ/mol
- [CH]N(C)OCC: reaction energy +178 ± 2 kJ/mol

* * *

C/N=C(/C)OC#CC1=CC1
- C/N=C(/C)OC=C=C1C=C1: reaction energy -8 ± 3 kJ/mol

* * *

CC(C)(O)N1OC1=N
- C/C(O)=[N+](/C)C(=N)[O-]: reaction energy -180 ± 2 kJ/mol
- CC1(O)C[NH+]1C(=N)[O-]: reaction energy -136 ± 2 kJ/mol
- CC(C)(O)N(O)C#N: reaction energy -44 ± 2 kJ/mol

* * *

C[C@H]1CC[Si@@]1(C)N
- C=CC.C=[Si](C)N: reaction energy +198 ± 2 kJ/mol
- CCC(C)[Si](C)=N: reaction energy +110 ± 2 kJ/mol
- C=[Si](N)CCCC: reaction energy +112 ± 2 kJ/mol
- CC/C(C)=[Si](\C)N: reaction energy +116 ± 2 kJ/mol
- CCC/C=[Si](/C)N: reaction energy +110 ± 2 kJ/mol

* * *

CCCO[SiH2]Cl
- C=CC.O[SiH2]Cl: reaction energy +59 ± 2 kJ/mol
- C1CO[SiH2]C1.Cl: reaction energy +151 ± 2 kJ/mol
- CCC=O.[SiH3]Cl: reaction energy +192 ± 2 kJ/mol
- Cl[SiH]1CCCO1.[H][H]: reaction energy +52 ± 2 kJ/mol
- OCCC[SiH2]Cl: reaction energy +110 ± 2 kJ/mol
- CCC.O=[SiH]Cl: reaction energy +105 ± 2 kJ/mol
- C=C.CO[SiH2]Cl: reaction energy +121 ± 2 kJ/mol
- CCC[SiH](O)Cl: reaction energy -86 ± 2 kJ/mol

* * *

B/C(=C\NC)C/C([SiH3])=N/C
- [BH2-]=C1CC([SiH3])=[N+](C)C1NC: reaction energy +74 ± 3 kJ/mol
- BC1(CNC)C/C(=N/C)[SiH2]1: reaction energy +12 ± 3 kJ/mol

* * *

C/[S+]=C(/CC1CC1)O[B-](F)(F)F
- C=CCC/C(O[B-](F)(F)F)=[S+]/C: reaction energy -21 ± 4 kJ/mol
- CC/C=C/C(O[B-](F)(F)F)=[S+]/C: reaction energy -33 ± 4 kJ/mol
- C1=CC1.C=C([OH+][B-](F)(F)F)SC: reaction energy +321 ± 4 kJ/mol
- CS[C@]1([OH+][B-](F)(F)F)C[C@@H]2C[C@@H]21: reaction energy +103 ± 4 kJ/mol

* * *

CC#CCO[SiH2]CF
- C=C=CC.O=[SiH]CF: reaction energy +101 ± 2 kJ/mol
- CC#CCO[SiH](C)F: reaction energy -283 ± 2 kJ/mol
- CC1=CCO[SiH]1CF: reaction energy -165 ± 2 kJ/mol
- C=C=C=C.O[SiH2]CF: reaction energy +88 ± 2 kJ/mol